Easiest reactions found, calculated (gas phase, electronic energies; products apart; machine-learned potential)

Reactant: CC(O)C#CC(=O)C=O
Product: CC(O)C=C=C=O.[C-]#[O+]
Reaction energy: -17 ± 2 kJ/mol
Barrier: 158 ± 2 kJ/mol

Reactant: CC(O)C#CC(=O)C=O
Product: CC1OC1=C=C(O)C=O
Reaction energy: 70 ± 2 kJ/mol
Barrier: 246 ± 2 kJ/mol

Reactant: CC(O)C#CC(=O)C=O
Product: C=CC#CC(=O)C=O.O
Reaction energy: 45 ± 2 kJ/mol
Barrier: 298 ± 2 kJ/mol

Reactant: CC(O)C#CC(=O)C=O
Product: O=CC(O)=C=C1CC1O
Reaction energy: 73 ± 2 kJ/mol
Barrier: 315 ± 2 kJ/mol

Reactant: CC(O)C#CC(=O)C=O
Product: CC1O/C1=C/C(=O)C=O
Reaction energy: -23 ± 2 kJ/mol
Barrier: 333 ± 2 kJ/mol

* * *

Reactant: CSC(=O)C(O)C(=S)CCl
Product: CSC(=O)/C(O)=C(\S)CCl
Reaction energy: -8 ± 3 kJ/mol
Barrier: 218 ± 3 kJ/mol

Reactant: CSC(=O)C(O)C(=S)CCl
Product: CSC(=O)[C@@H]1O[C@@]1(S)CCl
Reaction energy: 70 ± 3 kJ/mol
Barrier: 242 ± 3 kJ/mol

Reactant: CSC(=O)C(O)C(=S)CCl
Product: CS/C(O)=C(\O)C(=S)CCl
Reaction energy: 16 ± 3 kJ/mol
Barrier: 242 ± 3 kJ/mol

Reactant: CSC(=O)C(O)C(=S)CCl
Product: C[SH+]C(=O)C([O-])C(=S)CCl
Reaction energy: 242 ± 3 kJ/mol
Barrier: 248 ± 3 kJ/mol

Reactant: CSC(=O)C(O)C(=S)CCl
Product: CSC1=C(O)C(S)(CCl)O1
Reaction energy: 153 ± 3 kJ/mol
Barrier: 304 ± 3 kJ/mol

Reactant: CSC(=O)C(O)C(=S)CCl
Product: CSC(=O)C=O.S=CCCl
Reaction energy: 104 ± 3 kJ/mol
Barrier: 420 ± 3 kJ/mol

Reactant: CSC(=O)C(O)C(=S)CCl
Product: CSC=O.O=CC(=S)CCl
Reaction energy: 97 ± 3 kJ/mol
Barrier: 434 ± 3 kJ/mol

* * *

Reactant: CCC=C=C(F)/C(F)=C\F
Product: C/C=C\C1=C(F)C1(F)CF
Reaction energy: 23 ± 3 kJ/mol
Barrier: 221 ± 3 kJ/mol

Reactant: CCC=C=C(F)/C(F)=C\F
Product: C#CC(F)/C(F)=C\F.C=C
Reaction energy: 130 ± 3 kJ/mol
Barrier: 262 ± 3 kJ/mol

Reactant: CCC=C=C(F)/C(F)=C\F
Product: C#C/C(F)=C(/F)C(F)CC
Reaction energy: -19 ± 3 kJ/mol
Barrier: 356 ± 3 kJ/mol

Reactant: CCC=C=C(F)/C(F)=C\F
Product: CCC=C=C(F)C#CF.F
Reaction energy: 156 ± 3 kJ/mol
Barrier: 363 ± 3 kJ/mol